Computed reactions and their energies (gas phase, no zero-point energy; reactants and products apart; closed-shell steps only; machine-learned potential)

Reactions of OC=C=C1CCCC[SiH]1Cl

| product | reaction energy (eV) | kind |
|---|---|---|
| O=C/C=C1/CCCC[SiH]1Cl | -0.93 ± 0.03 | [1,3] hydrogen shift |
| C=CC[SiH](Cl)C(=C)/C=C\O | 0.21 ± 0.03 |  |
| O=CC1=CCCCC[SiH]1Cl | -0.94 ± 0.03 |  |
| O=CC#CCCCC[SiH2]Cl | 0.92 ± 0.03 |  |
| C#CC1=CCCC[SiH]1Cl.O | 0.48 ± 0.03 | loss of water |
| CCCC[SiH](Cl)C#CC=O | 0.35 ± 0.03 |  |
| C#CC1=[Si](Cl)CCCC1.O | 1.50 ± 0.03 | loss of water |

Reactions of Cc1cccc([N+](=O)[O-])c1

| product | reaction energy (eV) | kind |
|---|---|---|
| Cc1cccc(ON=O)c1 | 0.09 ± 0.03 | [1,2] shift of a group |
| CC1=CC2=[N+]([O-])OC2C=C1 | 2.41 ± 0.03 | ring closure (ring of 4) |

Reactions of N#CSC1C[O+]1[BH2-]/C(F)=C\CS

| product | reaction energy (eV) | kind |
|---|---|---|
| N#CSCCOB/C(F)=C\CS | -2.90 ± 0.04 |  |

Reactions of Cc1cccc(CN(C)C)c1

| product | reaction energy (eV) | kind |
|---|---|---|
| C=C1C=C(C)C=CC1.C=NC | 1.97 ± 0.03 |  |

Reactions of NC(=O)c1cccc(CCO)c1

| product | reaction energy (eV) | kind |
|---|---|---|
| C=C1C=C(C(N)=O)C=CC1.C=O | 2.20 ± 0.04 | loss of formaldehyde |
| N=C=O.OCCc1ccccc1 | 0.77 ± 0.04 | loss of isocyanic acid |
| C=O.Cc1cccc(C(N)=O)c1 | 0.84 ± 0.04 | loss of formaldehyde |

Reactions of CC#CC(Cl)C1=NCNO1

| product | reaction energy (eV) | kind |
|---|---|---|
| CC#CC(Cl)C(=O)N1CN1 | 0.16 ± 0.03 | [1,3] shift of a group |
| Cc1cc(Cl)c2n1CNO2 | -1.07 ± 0.03 |  |
| CC#CC(Cl)C1=[NH+]C[N-]O1 | 1.71 ± 0.03 | hydrogen shift |

Reactions of C/C(C=O)=C(/Cl)C=O

| product | reaction energy (eV) | kind |
|---|---|---|
| C=C(C=O)/C(Cl)=C\O | 0.06 ± 0.02 | [1,5] hydrogen shift |
| CC1(C=O)OC=C1Cl | 1.05 ± 0.02 | ring closure (ring of 4) |
| CC(=C=O)/C(Cl)=C\O | 0.34 ± 0.02 | [1,5] hydrogen shift |
| C/C(=C/O)C(Cl)=C=O | 0.52 ± 0.02 | [1,5] hydrogen shift |

Reactions of C=C(N)C(C)(F)P(C)O

| product | reaction energy (eV) | kind |
|---|---|---|
| C/C(N)=C(\C)F.CP=O | 0.87 ± 0.03 |  |
| C/C(N)=C(\C)F.C=PO | 1.08 ± 0.03 |  |
| CC(=N)C(C)(F)P(C)O | -0.32 ± 0.03 | [1,3] hydrogen shift |
| C=C(C(C)=N)P(C)O.F | 0.30 ± 0.03 | loss of hydrogen fluoride |
| CP1OC[C@H](N)[C@@]1(C)F | -0.04 ± 0.03 |  |

Reactions of Cc1cccc(C=[N+]=[N-])c1

| product | reaction energy (eV) | kind |
|---|---|---|
| CC1=CC2=CN=NC2C=C1 | 0.83 ± 0.03 | ring closure (ring of 5) |
| Cc1cccc(C2N=N2)c1 | 0.42 ± 0.03 | ring closure (ring of 3) |

Reactions of FC1=C(N2OO2)C=CO1.NC1NSC1=S

| product | reaction energy (eV) | kind |
|---|---|---|
| NC1N[S+]=C1S[O-].O=Nc1ccoc1F | -2.92 ± 0.05 |  |

Reactions of C#CCc1cccc(CC2CC2)c1

| product | reaction energy (eV) | kind |
|---|---|---|
| C#CCc1cccc(/C=C/CC)c1 | -0.46 ± 0.02 |  |

Reactions of N#CC(N)=S.NC1=CCC1P

| product | reaction energy (eV) | kind |
|---|---|---|
| N=C(C(N)=S)[C@H]1C[C@@H](P)C1=N | -1.09 ± 0.03 | addition |
| N#C[C@](N)(S)[C@]1(N)C=C[C@H]1P | -0.21 ± 0.03 | addition |
| NC(=S)/C=N/C1CC(P)=C1N | -0.68 ± 0.03 | addition |
| NC1=C=N[C@H]2C[C@H](P)[C@@]2(N)S1 | 0.80 ± 0.03 | [4+2] cycloaddition |
| NC1=C=N[C@H]2C[C@@H](P)[C@@]2(N)S1 | 0.80 ± 0.04 | [4+2] cycloaddition |